Computed reactions, easiest found (gas phase, electronic energies; products apart; ±0.03 eV)

Reactions of C#CC(=C=NC)SNC
- C#CC(=S)/C=N/C.C=N: barrier 1.70 eV, ΔE = 0.27 eV
- C=C=C([C]N=C)SNC: barrier 2.39 eV, ΔE = 0.87 eV